Easiest reactions found, calculated (gas phase, no zero-point energy; products apart; closed-shell steps only; from a machine-learned potential, ±0.6 kcal/mol)

Reactant: C=CC([Se]C)S(C)=O
Product: CSOC/C=C\[Se]C
Barrier: 26.2 kcal/mol
Reaction energy: +5.2 kcal/mol

Reactant: C=CC([Se]C)S(C)=O
Product: C/C=C/[Se]C.C=S=O
Barrier: 40.6 kcal/mol
Reaction energy: +15.9 kcal/mol

Reactant: C=CC([Se]C)S(C)=O
Product: C=C[C-]([Se]C)[S+](C)O
Barrier: 47.7 kcal/mol
Reaction energy: +19.9 kcal/mol

Reactant: C=CC([Se]C)S(C)=O
Product: C=CC([Se]C)[S+]([CH2-])O
Barrier: 52.2 kcal/mol
Reaction energy: +29.8 kcal/mol

Reactant: C=CC([Se]C)S(C)=O
Product: C=CC(C)S(=O)[Se]C
Barrier: 70.1 kcal/mol
Reaction energy: -10.6 kcal/mol

Reactant: C=CC([Se]C)S(C)=O
Product: C[Se]C1(S(C)=O)CC1
Barrier: 72.1 kcal/mol
Reaction energy: +2.1 kcal/mol


Reactant: C=CC([Se]C)[Si](C)(C)C
Product: C/C=C\[Se]C.C=[Si](C)C
Barrier: 65.9 kcal/mol
Reaction energy: +54.5 kcal/mol

Reactant: C=CC([Se]C)[Si](C)(C)C
Product: C[Si](C)(C)/C=C/CC[SeH]
Barrier: 73.6 kcal/mol
Reaction energy: +1.2 kcal/mol

Reactant: C=CC([Se]C)[Si](C)(C)C
Product: C[Se]C1CCC[Si]1(C)C
Barrier: 102.9 kcal/mol
Reaction energy: -11.0 kcal/mol